Lowest calculated barriers found (gas phase, electronic energies; reactants and products apart; closed-shell steps only; from a machine-learned potential)

From CC1(C)OCC(=O)S1
  C=C(C)SC(=O)CO   Ea = 290 ± 2 kJ/mol   ΔE 62 ± 2 kJ/mol
  CC1(C)OC=C(O)S1   Ea = 330 ± 3 kJ/mol   ΔE 94 ± 2 kJ/mol
  CC1(S)CC(=O)CO1   Ea = 394 ± 2 kJ/mol   ΔE 33 ± 2 kJ/mol


From C=CC(=O)CC1CCC1.O=P(O)(O)O
  C=CC(O)(CC1CCC1)OP(=O)(O)O   Ea = 15 ± 4 kJ/mol   ΔE -31 ± 4 kJ/mol


From C=CC(=O)CNC(C)=O.CO
  COC(C)C(=O)CNC(C)=O   Ea = 229 ± 3 kJ/mol   ΔE -71 ± 3 kJ/mol


From N#C/C=C/C(=O)CCF
  C=CC(=O)/C=C/C#N.F   Ea = 252 ± 3 kJ/mol   ΔE 49 ± 3 kJ/mol
  N#C/C=C/C(O)=C\CF   Ea = 283 ± 3 kJ/mol   ΔE 32 ± 3 kJ/mol
  C=CF.N#CCC=C=O   Ea = 296 ± 3 kJ/mol   ΔE 132 ± 3 kJ/mol
  N#CC=C=C(O)CCF   Ea = 296 ± 3 kJ/mol   ΔE 104 ± 3 kJ/mol
  C=CF.N#C/C=C/C=O   Ea = 349 ± 3 kJ/mol   ΔE 123 ± 3 kJ/mol
  N=C=C[C@@H]1C(=O)[C@@H]1CF   Ea = 409 ± 3 kJ/mol   ΔE 210 ± 3 kJ/mol
  N=C=C=CC(=O)CCF   Ea = 455 ± 3 kJ/mol   ΔE 157 ± 3 kJ/mol


From C=CC(=O)CC(F)F
  C=CC(=O)/C=C/F.F   Ea = 268 ± 2 kJ/mol   ΔE 84 ± 2 kJ/mol
  C=C/C(O)=C/C(F)F   Ea = 277 ± 2 kJ/mol   ΔE 33 ± 2 kJ/mol
  C=C(F)F.CC=C=O   Ea = 312 ± 2 kJ/mol   ΔE 139 ± 2 kJ/mol
  FC(F)C[C@@]12C[C@@H]1O2   Ea = 318 ± 2 kJ/mol   ΔE 236 ± 2 kJ/mol
  C[C@@H]1C(=O)[C@@H]1C(F)F   Ea = 324 ± 9 kJ/mol   ΔE 106 ± 2 kJ/mol
  O=C1CCC1C(F)F   Ea = 344 ± 2 kJ/mol   ΔE 12 ± 2 kJ/mol
  C=CC(=O)C(F)CF   Ea = 425 ± 2 kJ/mol   ΔE 47 ± 2 kJ/mol


From CP(C)CC(=O)/C=C/[Si](C)(C)C
  C=C(O)/C=C/[Si](C)(C)C.C=PC   Ea = 212 ± 4 kJ/mol   ΔE 168 ± 4 kJ/mol
  CP(C)/C=C(O)/C=C/[Si](C)(C)C   Ea = 281 ± 4 kJ/mol   ΔE 22 ± 4 kJ/mol
  CP(C)C.C[Si](C)(C)C=C=C=O   Ea = 376 ± 9 kJ/mol   ΔE 187 ± 4 kJ/mol
  CP(C)C/C(O)=C\C1C[Si]1(C)C   Ea = 385 ± 9 kJ/mol   ΔE 139 ± 4 kJ/mol
  C=PC.CC(=O)/C=C/[Si](C)(C)C   Ea = 412 ± 4 kJ/mol   ΔE 127 ± 4 kJ/mol


From C[C@@]1(N)CCNC[C@]1(S)C=S
  C[C@@]1(N)CCNC[C@@H](S)C1=S   Ea = 149 ± 3 kJ/mol   ΔE 4 ± 3 kJ/mol
  CNCCC(C)(N)C(=S)C=S   Ea = 285 ± 3 kJ/mol   ΔE 87 ± 3 kJ/mol
  C/C(N)=C/C[NH2+]C/C(S)=C/[S-]   Ea = 333 ± 3 kJ/mol   ΔE 126 ± 3 kJ/mol


From C=C=C=C(N)OC
  CC#CC(=N)OC   Ea = 179 ± 2 kJ/mol   ΔE -75 ± 2 kJ/mol
  C=C=CC(=N)OC   Ea = 197 ± 2 kJ/mol   ΔE -75 ± 2 kJ/mol
  C=CC#CN.C=O   Ea = 219 ± 2 kJ/mol   ΔE 57 ± 2 kJ/mol
  C=C=C(C)C(N)=O   Ea = 220 ± 2 kJ/mol   ΔE -183 ± 2 kJ/mol
  C=C=C=C=N.CO   Ea = 251 ± 2 kJ/mol   ΔE 112 ± 2 kJ/mol


From COCC(=O)/C=C/C#N
  C=C(O)/C=C/C#N.C=O   Ea = 241 ± 3 kJ/mol   ΔE 57 ± 3 kJ/mol
  CO/C=C(O)/C=C/C#N   Ea = 329 ± 3 kJ/mol   ΔE 2 ± 3 kJ/mol


From CCC(O)(C#N)Cc1cccs1
  C=C1CC=CS1.CCC(=O)C#N   Ea = 225 ± 4 kJ/mol   ΔE 158 ± 4 kJ/mol
  C=C.N=C=C(O)Cc1cccs1   Ea = 312 ± 4 kJ/mol   ΔE 252 ± 4 kJ/mol
  CC[C@@]1(C#N)C[C@@H]2SC=C[C@H]2O1   Ea = 323 ± 4 kJ/mol   ΔE 104 ± 4 kJ/mol
  CCC1(C#N)CC2=CC[CH-][S+]2O1   Ea = 349 ± 4 kJ/mol   ΔE 219 ± 4 kJ/mol
  CC.N#CC(=O)Cc1cccs1   Ea = 393 ± 4 kJ/mol   ΔE 83 ± 4 kJ/mol
  C=C=CC(=S)CC(O)(C#N)CC   Ea = 462 ± 4 kJ/mol   ΔE 199 ± 4 kJ/mol


From N=C/C=C\C(N)(CF)OP
  N=CCC(P[O-])C(=[NH2+])CF   Ea = 140 ± 3 kJ/mol   ΔE -3 ± 3 kJ/mol
  N=C/C=C\C(=N)CF.OP   Ea = 184 ± 3 kJ/mol   ΔE 60 ± 3 kJ/mol
  N=C/C=C\C(N)=C\F.OP   Ea = 195 ± 3 kJ/mol   ΔE 53 ± 3 kJ/mol
  N[C@@H]1C=C[C@](CF)(OP)N1   Ea = 216 ± 3 kJ/mol   ΔE -41 ± 3 kJ/mol
  N=C=C/C=C(\N)CF.OP   Ea = 224 ± 3 kJ/mol   ΔE 74 ± 3 kJ/mol


From C=CCC(=O)C=C
  C=CCCC=C=O   Ea = 164 ± 1 kJ/mol   ΔE 20 ± 1 kJ/mol
  C=C=C(O)CC=C   Ea = 300 ± 1 kJ/mol   ΔE 105 ± 1 kJ/mol
  C=CC1C=CCO1   Ea = 316 ± 8 kJ/mol   ΔE 27 ± 1 kJ/mol
  C=C[C@@H]1C(=O)[C@@H]1C   Ea = 317 ± 8 kJ/mol   ΔE 93 ± 1 kJ/mol
  C=C=C.CC=C=O   Ea = 320 ± 1 kJ/mol   ΔE 163 ± 1 kJ/mol
  C=C=C=O.C=CC   Ea = 336 ± 1 kJ/mol   ΔE 183 ± 1 kJ/mol
  CC1C=CC(=O)C1   Ea = 373 ± 1 kJ/mol   ΔE -102 ± 1 kJ/mol